[1,2] shift of a group, calculated (gas phase, electronic energies; closed-shell steps only)

(reaction energy, barrier; kJ/mol)
O=C(C[N+](=O)[O-])O[O-] → O=NOCC(=O)O[O-]: 19 ± 2, 200 ± 9
CCNO/N=C(\Cl)OC → CC[NH+]([O-])/N=C(\Cl)OC: 0 ± 3, 118 ± 9
CC[C@@]1(C)NON(C)[C@H](C)N1 → CCC1(C)NC(C)N(C)[NH+]1[O-]: -8 ± 3, 147 ± 9
CC[C@@]1(C)NON(C)[C@H](C)N1 → CCC1(C)NC(C)[N+](C)([O-])N1: -16 ± 3, 122 ± 9
CCC#N → [C-]#[N+]CC: 95 ± 1, 259 ± 1
CC1CBC(=N)C1 → CC1CBN[C]C1: 44 ± 2, 249 ± 2